Computed reactions, easiest found (gas phase, no zero-point energy; products apart; from a machine-learned potential)

{
 "reactant": "COC1(C)NO1",
 "reactions_kcal_mol": [
  {
   "product": "CO/C(C)=[NH+]/[O-]",
   "reaction_energy": 2.9,
   "barrier": 39.2,
   "error": 0.4,
   "type": "ring opening"
  }
 ]
}


{
 "reactant": "BC/C=C(/C)F",
 "reactions_kcal_mol": [
  {
   "product": "BC(C)(F)C=C",
   "reaction_energy": 6.0,
   "barrier": 8.2,
   "error": 0.4,
   "type": "[1,3] shift of a group"
  },
  {
   "product": "C[C@@H](F)[C@H]1BC1",
   "reaction_energy": 12.7,
   "barrier": 23.5,
   "error": 0.5
  },
  {
   "product": "BCC=C=C.F",
   "reaction_energy": 28.8,
   "barrier": 74.8,
   "error": 0.4,
   "type": "loss of hydrogen fluoride"
  }
 ]
}


{
 "reactant": "CP/C(=C\\O)NCO",
 "reactions_kcal_mol": [
  {
   "product": "C=O.CPC(=N)CO",
   "reaction_energy": 17.3,
   "barrier": 41.3,
   "error": 0.6,
   "type": "loss of formaldehyde"
  },
  {
   "product": "C=O.CP/C(N)=C\\O",
   "reaction_energy": 18.6,
   "barrier": 48.5,
   "error": 0.6,
   "type": "loss of formaldehyde"
  },
  {
   "product": "C/P=C(/[CH-]O)[NH2+]CO",
   "reaction_energy": 37.6,
   "barrier": 50.9,
   "error": 0.6,
   "type": "[1,3] hydrogen shift"
  },
  {
   "product": "C=N/C(=C/O)PC.O",
   "reaction_energy": 12.0,
   "barrier": 53.0,
   "error": 0.6,
   "type": "loss of water"
  },
  {
   "product": "C.O=CC(=P)NCO",
   "reaction_energy": 4.3,
   "barrier": 58.9,
   "error": 0.6,
   "type": "loss of methane"
  },
  {
   "product": "CP[C@@H]1NCO[C@H]1O",
   "reaction_energy": -9.7,
   "barrier": 71.5,
   "error": 0.6
  }
 ]
}


{
 "reactant": "C=C/N=N/C(=O)Cl",
 "reactions_kcal_mol": [
  {
   "product": "O=C(Cl)N1CC=N1",
   "reaction_energy": -3.2,
   "barrier": 34.4,
   "error": 0.5,
   "type": "ring closure (ring of 4)"
  },
  {
   "product": "O=C=N/N=C\\CCl",
   "reaction_energy": -14.4,
   "barrier": 44.1,
   "error": 2.1,
   "type": "[1,5] shift of a group"
  },
  {
   "product": "O=C=N/N=C/CCl",
   "reaction_energy": -15.4,
   "barrier": 57.9,
   "error": 0.5,
   "type": "[1,5] shift of a group"
  },
  {
   "product": "C=C=NNC(=O)Cl",
   "reaction_energy": -4.7,
   "barrier": 69.7,
   "error": 0.6,
   "type": "[1,3] hydrogen shift"
  }
 ]
}